Calculated reactions, lowest barriers found (gas phase, no zero-point energy; reactants and products apart; closed-shell steps only)

reactant: C#C/C(N)=C(\O)C(=O)C#N
product: C#CC(=N)/C(O)=C(\O)C#N
barrier: 37 ± 3 kJ/mol
reaction energy: 16 ± 3 kJ/mol

reactant: C#C/C(N)=C(\O)C(=O)C#N
product: C=C=C(N)C(=O)C(=O)C#N
barrier: 175 ± 3 kJ/mol
reaction energy: 5 ± 3 kJ/mol

reactant: CC1=NC[C@@](Cl)(NN)[C@@H](C)S1
product: CC1=NC/C(=N\N)C(C)S1.Cl
barrier: 88 ± 3 kJ/mol
reaction energy: 52 ± 3 kJ/mol

reactant: CC1=NC[C@@](Cl)(NN)[C@@H](C)S1
product: CC1=NC/C(=N/N)C(C)S1.Cl
barrier: 90 ± 3 kJ/mol
reaction energy: 54 ± 3 kJ/mol

reactant: CC1=NC[C@@](Cl)(NN)[C@@H](C)S1
product: C=N[C@@H](C)S[C@H](C)/C(Cl)=N/N
barrier: 282 ± 3 kJ/mol
reaction energy: 82 ± 3 kJ/mol

reactant: CC1=NC[C@@](Cl)(NN)[C@@H](C)S1
product: C/C=C(/Cl)NN.C=NC(C)=S
barrier: 282 ± 3 kJ/mol
reaction energy: 202 ± 3 kJ/mol

reactant: CCC(C)(N=N)OC
product: C=O.CC/C(C)=N/N
barrier: 182 ± 2 kJ/mol
reaction energy: 24 ± 2 kJ/mol

reactant: CCC(C)(N=N)OC
product: C=C.CO/C(C)=N/N
barrier: 206 ± 2 kJ/mol
reaction energy: 62 ± 2 kJ/mol

reactant: CCC(C)(N=N)OC
product: C=C.CO/C(C)=N\N
barrier: 208 ± 2 kJ/mol
reaction energy: 70 ± 2 kJ/mol

reactant: CCC(C)(N=N)OC
product: C=C(CC)N=N.CO
barrier: 303 ± 2 kJ/mol
reaction energy: 74 ± 2 kJ/mol

reactant: N[C@@H]1CCC[C@]1(N)F
product: F.N=C1CCCC1N
barrier: 174 ± 2 kJ/mol
reaction energy: 63 ± 2 kJ/mol

reactant: N[C@@H]1CCC[C@]1(N)F
product: CCCC(N)C(=N)F
barrier: 408 ± 2 kJ/mol
reaction energy: 49 ± 2 kJ/mol

reactant: N[C@@H]1CCC[C@]1(N)F
product: N=C(F)CCCCN
barrier: 417 ± 2 kJ/mol
reaction energy: 54 ± 2 kJ/mol

reactant: CC1=C(F)N[C@@H](C)C[C@]1(C)N
product: C=CC[C@](C)(N)[C@H](C)C(=N)F
barrier: 270 ± 3 kJ/mol
reaction energy: 45 ± 3 kJ/mol

reactant: CC1=C(F)N[C@@H](C)C[C@]1(C)N
product: C[C@H]1C[C@](C)(N)[C@]2(C)[C@@H](F)N12
barrier: 328 ± 3 kJ/mol
reaction energy: 77 ± 3 kJ/mol

reactant: CC1=C(F)N[C@@H](C)C[C@]1(C)N
product: C.CC1=C(F)NC(C)C=C1N
barrier: 382 ± 9 kJ/mol
reaction energy: 68 ± 3 kJ/mol

reactant: CC1=C(F)N[C@@H](C)C[C@]1(C)N
product: C[C@H]1C[C@@]2(N)C[C@@]2(C)[C@H](F)N1
barrier: 410 ± 9 kJ/mol
reaction energy: 34 ± 3 kJ/mol

reactant: C=C1C(C)=CNCC1CF
product: CC1=C(C)C(CF)CN=C1
barrier: 309 ± 3 kJ/mol
reaction energy: 3 ± 3 kJ/mol

reactant: C=C1C(C)=CNCC1CF
product: C=N/C=C(/C)C(=C)CCF
barrier: 455 ± 3 kJ/mol
reaction energy: 99 ± 3 kJ/mol

reactant: O=C=NC1(O)CO1
product: O=C1N=C(O)CO1
barrier: 98 ± 2 kJ/mol
reaction energy: -142 ± 2 kJ/mol

reactant: O=C=NC1(O)CO1
product: O=C=NC(=O)CO
barrier: 134 ± 2 kJ/mol
reaction energy: -115 ± 2 kJ/mol

reactant: O=C=NC1(O)CO1
product: N#CO.O=C1CO1
barrier: 186 ± 2 kJ/mol
reaction energy: 135 ± 2 kJ/mol

reactant: O=C=NC1(O)CO1
product: O=C/N=C(/O)C=O
barrier: 188 ± 3 kJ/mol
reaction energy: -33 ± 2 kJ/mol

reactant: O=C=NC1(O)CO1
product: O=C(O)/N=C1\CO1
barrier: 195 ± 2 kJ/mol
reaction energy: 13 ± 2 kJ/mol

reactant: O=C=NC1(O)CO1
product: O=C1COC(O)=N1
barrier: 196 ± 2 kJ/mol
reaction energy: -129 ± 2 kJ/mol

reactant: O=C=NC1(O)CO1
product: N=C=O.O=C1CO1
barrier: 201 ± 2 kJ/mol
reaction energy: 32 ± 2 kJ/mol

reactant: O=C=NC1(O)CO1
product: COC(=O)N=C=O
barrier: 246 ± 2 kJ/mol
reaction energy: -137 ± 2 kJ/mol

reactant: C=C(C)N1C=C1.CC1=C(CS)C1
product: C=C(C)/N=C/CSCC1=C(C)C1
barrier: 40 ± 4 kJ/mol
reaction energy: -347 ± 4 kJ/mol

reactant: C=C(C)N1C=C1.CC1=C(CS)C1
product: CC1=C(CSCC(C)N2C=C2)C1
barrier: 248 ± 4 kJ/mol
reaction energy: -94 ± 4 kJ/mol

reactant: C=C(C)CC1(CC)CC1
product: C=C(C)CCC(=C)CC
barrier: 283 ± 2 kJ/mol
reaction energy: -23 ± 2 kJ/mol

reactant: C=C(C)CC1(CC)CC1
product: C=C(C)C/C(=C/C)CC
barrier: 292 ± 2 kJ/mol
reaction energy: -27 ± 2 kJ/mol

reactant: C=C(C)CC1(CC)CC1
product: C=CC(CC)CC(=C)C
barrier: 294 ± 9 kJ/mol
reaction energy: -16 ± 2 kJ/mol

reactant: C=C(C)CC1(CC)CC1
product: C=C(C)C=C(CC)CC
barrier: 328 ± 8 kJ/mol
reaction energy: -25 ± 2 kJ/mol

reactant: C=C(C)CC1(CC)CC1
product: CC1CCCC2(CC2)C1
barrier: 449 ± 2 kJ/mol
reaction energy: -81 ± 2 kJ/mol

reactant: C=C(C)CC1(CC)CC1
product: C.C#CCC1(CC)CC1
barrier: 503 ± 2 kJ/mol
reaction energy: 144 ± 2 kJ/mol

reactant: CC(O)ONO
product: CC=O.N=O.O
barrier: 129 ± 2 kJ/mol
reaction energy: 42 ± 9 kJ/mol

reactant: CC(O)ONO
product: CC(O)O.N=O
barrier: 184 ± 2 kJ/mol
reaction energy: -2 ± 2 kJ/mol

reactant: CC(O)ONO
product: CC=O.ONO
barrier: 210 ± 2 kJ/mol
reaction energy: 69 ± 2 kJ/mol

reactant: C=C(Br)C(N)=O.ClOC1=CC1
product: NC1=C(Br)C[C@@H]2C[C@]2(OCl)O1
barrier: 61 ± 4 kJ/mol
reaction energy: -190 ± 3 kJ/mol

reactant: CO[C@@]12C=N[C@]1(N)CC2
product: COC1=CN=C(N)CC1
barrier: 99 ± 3 kJ/mol
reaction energy: -183 ± 3 kJ/mol

reactant: CO[C@@]12C=N[C@]1(N)CC2
product: C#N.COC1=C(N)CC1
barrier: 219 ± 9 kJ/mol
reaction energy: 7 ± 3 kJ/mol

reactant: CO[C@@]12C=N[C@]1(N)CC2
product: COC1(C=N)CCC1=N
barrier: 294 ± 3 kJ/mol
reaction energy: -52 ± 3 kJ/mol

reactant: CO[C@@]12C=N[C@]1(N)CC2
product: CCC1(OC)C=NC1=N
barrier: 364 ± 3 kJ/mol
reaction energy: -40 ± 3 kJ/mol